Computed reactant, transition state and product (electronic energies, gas phase; ±0.5 kcal/mol)

C=C1COC(C)N1 → C=CNC(=C)CO

Start (Å)
C 1.338 -2.046 0.797
C 0.784 -0.991 0.200
C 1.495 0.170 -0.449
O 0.558 1.232 -0.346
C -0.706 0.612 -0.529
C -1.787 1.452 0.092
N -0.587 -0.715 0.064
H 0.737 -2.840 1.214
H 2.412 -2.122 0.872
H 1.715 -0.043 -1.501
H 2.409 0.451 0.064
H -0.875 0.496 -1.606
H -2.758 0.978 -0.044
H -1.590 1.576 1.156
H -1.810 2.432 -0.377
H -1.113 -0.830 0.916

Saddle point (Å), 65 kcal/mol above the start
C 1.356 -2.073 0.013
C 0.811 -0.873 0.162
C 1.411 0.498 -0.170
O 0.442 1.196 -0.870
C -1.283 0.073 -0.229
C -1.893 1.282 0.177
N -0.543 -0.682 0.615
H 0.805 -2.972 0.240
H 2.373 -2.160 -0.341
H 2.334 0.361 -0.745
H 1.687 0.985 0.778
H -1.347 -0.281 -1.246
H -2.693 1.672 -0.435
H -1.981 1.452 1.244
H -0.690 1.665 -0.233
H -0.573 -0.328 1.564

Product (Å), 10 kcal/mol from the start
C 0.835 -1.346 -1.014
C 0.742 -0.318 -0.158
C 1.957 0.456 0.268
O 1.756 1.862 0.168
C -1.660 -0.441 0.320
C -2.815 0.152 0.638
N -0.412 0.135 0.455
H -0.017 -1.926 -1.335
H 1.805 -1.628 -1.391
H 2.819 0.132 -0.315
H 2.161 0.273 1.322
H -1.643 -1.461 -0.035
H -3.740 -0.394 0.553
H -2.855 1.171 0.994
H 1.649 2.077 -0.761
H -0.363 1.073 0.819

Bond lengths, start to saddle to product (Å; atoms in order): O4–C5 1.42, 2.16, 4.12; C6–H15 1.09, 1.33, 5.06; O4–H15 2.65, 1.38, 0.96